Isomers by computed energy, kcal/mol (gas phase, electronic energies; best shapes found; machine-learned potential, ±0.6 kcal/mol)

| isomer | energy |
|---|---|
| CCC/C=N/CC(C)/N=C/F | 0 |
| CCC/C=N/CC(C)/N=C\F | 1 |
| C=N[C@H](CCC)[C@H](F)/N=C\C | 8 |

| isomer | energy |
|---|---|
| C=C1N(C)CC(C)N1C | 0 |
| C=CCN(C)/C(C)=N/C | 13 |
| C=NC(=C)N(C)CCC | 18 |
| C=CN(C)CC(C)N=C | 18 |
| [CH-]=C1N(C)C(C)C[NH+]1C | 69 |